Isomers by computed energy, kJ/mol (gas phase, electronic energies; best shapes found; ±2 kJ/mol)

isomer,energy
C/C(=N/N)C(O)=S,0
C=C(NN)C(O)=S,31
C/C(=[NH+]\N)C(=O)[S-],47